Calculated start, saddle point and product (gas phase, no zero-point energy; ±0.5 kcal/mol)

C=C(Cl)OCO → C=O.CC(=O)Cl (loss of formaldehyde)

Start (Å)
C 0.52 -0.60 1.23
C 0.77 0.59 0.68
Cl 1.58 1.83 1.56
O 0.46 1.04 -0.55
C -0.34 0.16 -1.34
O -1.66 0.11 -0.92
H 0.04 -1.39 0.68
H 0.85 -0.80 2.23
H 0.14 -0.82 -1.35
H -0.33 0.60 -2.33
H -1.69 -0.31 -0.06

Saddle point (Å), 28 kcal/mol above the start
C 0.29 -0.60 1.19
C 0.94 0.42 0.51
Cl 1.44 1.83 1.42
O 1.02 0.50 -0.74
C -0.64 0.19 -1.47
O -1.48 0.08 -0.52
H 0.37 -1.59 0.74
H 0.21 -0.55 2.26
H -0.31 -0.70 -2.01
H -0.63 1.12 -2.03
H -0.88 -0.30 0.45

Product (Å), -11 kcal/mol from the start
C 0.31 -0.59 1.36
C 1.08 0.43 0.59
Cl 1.28 1.96 1.50
O 1.52 0.34 -0.50
C -1.04 0.18 -1.96
O -1.71 -0.01 -0.97
H 0.26 -1.50 0.79
H 0.78 -0.75 2.33
H -0.72 -0.65 -2.60
H -0.72 1.19 -2.26
H -0.70 -0.20 1.53

Changing bonds at start, saddle and product (Å; atoms numbered as listed): O4-C5 1.42, 1.83, 2.95; O6-H11 0.96, 1.20, 2.70; C1-H11 2.58, 1.41, 1.09


COC1=CON1N → CO/C(C=O)=N\N (ring opening)

Start (Å)
C -0.30 0.30 2.04
O 0.78 0.25 1.09
C 0.44 -0.37 -0.04
C 0.78 -1.43 -0.78
O -0.10 -1.17 -1.82
N -0.62 0.03 -0.95
N -0.40 1.23 -1.55
H -0.64 -0.70 2.28
H -1.13 0.89 1.64
H 0.11 0.78 2.92
H 1.38 -2.32 -0.72
H -1.12 1.42 -2.23
H 0.53 1.30 -1.96

Saddle point (Å), 2 kcal/mol above the start
C -0.21 0.33 1.97
O 0.79 0.25 0.94
C 0.38 -0.43 -0.15
C 0.72 -1.54 -0.82
O 0.01 -1.45 -1.95
N -0.69 0.03 -1.00
N -0.48 1.22 -1.49
H -0.57 -0.67 2.22
H -1.05 0.94 1.64
H 0.27 0.79 2.82
H 1.30 -2.41 -0.56
H -1.21 1.59 -2.07
H 0.46 1.55 -1.62

Product (Å), -59 kcal/mol from the start
C 0.10 0.04 1.67
O 0.83 0.21 0.45
C 0.15 -0.30 -0.63
C 0.45 -1.71 -0.97
O -0.09 -2.33 -1.85
N -0.63 0.41 -1.35
N -0.85 1.68 -0.93
H -0.04 -1.02 1.88
H -0.87 0.54 1.61
H 0.70 0.49 2.45
H 1.22 -2.16 -0.33
H -1.16 2.26 -1.70
H -0.10 2.08 -0.38

Changing bonds at start, saddle and product (Å; atoms numbered as listed): O5-N6 1.56, 1.89, 2.84


COC[C@@]1(N)C[C@]1(F)Cl → C=C(F)C(=N)COC.Cl (loss of hydrogen chloride)

Start (Å)
C 1.73 -1.51 1.55
O 0.70 -0.61 1.23
C 0.41 -0.61 -0.15
C -0.74 0.32 -0.36
N -1.93 -0.14 0.28
C -0.39 1.82 -0.51
C -0.83 1.01 -1.68
F 0.09 0.72 -2.63
Cl -2.39 1.31 -2.40
H 1.46 -2.54 1.27
H 2.66 -1.24 1.04
H 1.88 -1.47 2.62
H 0.13 -1.62 -0.48
H 1.29 -0.29 -0.72
H -2.72 0.47 0.09
H -1.77 -0.16 1.28
H -1.09 2.54 -0.11
H 0.66 2.08 -0.47

Saddle point (Å), 26 kcal/mol above the start
C 1.42 -1.97 1.61
O 0.46 -0.97 1.30
C 0.46 -0.68 -0.07
C -0.64 0.30 -0.33
N -1.68 0.32 0.48
C -0.22 2.36 -0.92
C -0.63 1.15 -1.49
F 0.20 0.69 -2.46
Cl -2.50 1.04 -2.36
H 1.19 -2.90 1.09
H 2.42 -1.64 1.34
H 1.37 -2.13 2.68
H 0.25 -1.58 -0.66
H 1.41 -0.27 -0.41
H -2.53 0.75 0.15
H -1.61 -0.11 1.39
H -0.79 2.78 -0.10
H 0.57 2.93 -1.38

Product (Å), -10 kcal/mol from the start
C 1.29 -2.35 1.67
O 0.35 -1.39 1.23
C 0.83 -0.64 0.16
C -0.23 0.34 -0.26
N -1.37 0.41 0.30
C -0.61 2.22 -1.89
C 0.12 1.25 -1.37
F 1.36 1.00 -1.85
Cl -3.92 2.08 -0.15
H 1.52 -3.06 0.88
H 2.21 -1.87 2.01
H 0.83 -2.87 2.51
H 1.09 -1.28 -0.70
H 1.74 -0.09 0.43
H -2.82 1.37 0.05
H -1.43 -0.29 1.05
H -1.60 2.42 -1.51
H -0.22 2.81 -2.71

Bond lengths, start to saddle to product (Å; atoms in order): C4-C6 1.54, 2.19, 2.52; N5-H15 1.01, 1.01, 1.76; C7-Cl9 1.74, 2.07, 4.30; Cl9-H15 2.65, 2.53, 1.32